Computed reactions, easiest found (gas phase, electronic energies; reactants and products apart; from a machine-learned potential)

Start: C#[N+][O-].N#Cc1cccs1

| product | reaction energy (kcal/mol) | barrier (kcal/mol) | kind |
|---|---|---|---|
| c1csc(-c2ncno2)c1 | -55.5 ± 0.7 | 14.0 ± 0.7 | [3+2] cycloaddition |
| N#CC1(/C=N/[O-])C=CC=[S+]1 | 27.9 ± 2.1 | 39.5 ± 2.1 | addition |
| C#N.[O-]N=C=C1C=CC=[S+]1 | 0.6 ± 0.7 | 65.8 ± 0.7 | substitution at oxygen |
| C#[N+][O-].N#CC=C=CC=S | 49.3 ± 0.7 | 108.4 ± 0.7 |  |